Calculated relative energies of isomers, kcal/mol (gas phase, electronic energies; best shapes found; ±0.6 kcal/mol)

CSc1ncon1  0
Cn1ocnc1=S  12
CN1S/C1=N/C=O  21
C=NOCN=C=S  26

CC(=S)C(N)=S  0
CC(=S)C(=N)S  12
CC1(S)SC1=N  22
C=C([S-])C(=[NH2+])S  27
CC1(S)NC1=S  35

COCc1cccs1  0
CO/C=C1/C=CCS1  13
CO/C=C1\C=CCS1  15
C1=CC2(COC2)SC1  21
COCC=C=CC=S  47
COC=C=C/C=C\S  47
C=C=CC(=S)COC  47

C[C@@H]1S[C@]12C(=O)C(=O)[C@@]2(F)Cl  0
C=CC(=S)C(F)(Cl)C(=O)C=O  4
C=C[C@]1(S)C(=O)C(=O)[C@@]1(F)Cl  6
C=C=C(S)C(F)(Cl)C(O)=C=O  30